Computed reactions, easiest found (gas phase, electronic energies; products apart; machine-learned potential, ±0.6 kcal/mol)

{"reactant": "NCC(=O)O/N=C/CF", "reactions_kcal_mol": [{"product": "N#CCF.NCC(=O)O", "barrier": 37.6, "reaction_energy": -31.0}, {"product": "NCC(=O)ON/C=C/F", "barrier": 67.1, "reaction_energy": 9.3, "type": "[1,3] hydrogen shift"}, {"product": "C=C=NOC(=O)CN.F", "barrier": 81.1, "reaction_energy": 24.1, "type": "loss of hydrogen fluoride"}, {"product": "NC=C=O.O=NCCF", "barrier": 82.4, "reaction_energy": 53.1}]}


{"reactant": "C=C1CC(C)C(SN)=C=N1", "reactions_kcal_mol": [{"product": "C=C1CC(C)C([S+]=N)=C[N-]1", "barrier": 18.1, "reaction_energy": -26.6, "type": "[1,4] hydrogen shift"}, {"product": "C=CCC(=C)NC#CSN", "barrier": 57.4, "reaction_energy": 1.4}]}